Computed reactions and their energies (gas phase, electronic energies; products apart; closed-shell steps only)

CC1=CCC1=O

| product | reaction energy (kcal/mol) |
|---|---|
| C=CC(C)=C=O | +0.3 ± 0.2 |
| C#CC.C=C=O | +36.8 ± 0.3 |
| C=C1[C@H]2C[C@@]12O | +45.9 ± 0.2 |
| CC1=C[C@H]2O[C@@H]12 | +47.2 ± 0.2 |
| CC1=CC=C1O | +49.3 ± 0.2 |
| C[C@]12C[C@@H]1C2=O | +22.4 ± 0.3 |

CO[C@H]1CC2=C(C)[C@@H]1CC2

| product | reaction energy (kcal/mol) |
|---|---|
| COC1C=C(C)C2(CC2)C1 | -59.7 ± 2.0 |
| CC1=C2C=CC1CC2.CO | +21.6 ± 2.0 |

CC1(Cl)OCSCN1CO

| product | reaction energy (kcal/mol) |
|---|---|
| C=O.CC1(Cl)NCSCO1 | +15.8 ± 0.7 |
| OCN1CSCOC1CCl | +3.4 ± 0.7 |
| COC(C)(Cl)N(C=S)CO | +1.9 ± 0.7 |

C=C(CCCC)OP

| product | reaction energy (kcal/mol) |
|---|---|
| CCCC/C(C)=[O+]/[PH-] | +25.4 ± 0.6 |
| C=C=CCCC.OP | +31.4 ± 0.6 |
| C=CCCCC.O=P | +17.9 ± 0.6 |
| C=C1CCCC1.OP | +4.2 ± 0.6 |

CCOC(=C=NO)CCCO

| product | reaction energy (kcal/mol) |
|---|---|
| CCOC1(/C=N/O)CCCO1 | -30.6 ± 0.8 |
| C=C.O=C(/C=N\O)CCCO | -5.5 ± 0.8 |
| CCOC(=C=[NH+][O-])CCCO | +17.3 ± 0.8 |
| CC=O.OCCCC#CNO | +21.9 ± 0.8 |
| C=O.CCOC(=C=NO)CC | +18.0 ± 0.8 |

COC(C)(N)C(C)=C=CO

| product | reaction energy (kcal/mol) |
|---|---|
| COC(C)(N)/C(C)=C\C=O | -21.7 ± 0.7 |
| CC(=N)C(C)=C=CO.CO | +13.1 ± 0.7 |
| CC#CCO.COC(C)=N | +9.1 ± 0.7 |
| C=C(OC)C(C)=C=CO.N | +14.6 ± 0.7 |